Calculated reaction path (gas phase, no zero-point energy; ±0.3 kcal/mol)

C1=C(C2CCC2)CC1 → C=CC(=C)C1CCC1 (ring opening)

Start (Å)
C -1.699 -0.687 -0.574
C -0.546 -0.001 -0.652
C -1.168 1.159 -1.408
C -2.506 0.358 -1.316
C 0.833 -0.214 -0.171
C 1.387 0.742 0.922
C 2.115 -0.472 1.539
C 1.131 -1.392 0.783
H -1.964 -1.640 -0.138
H -1.171 2.112 -0.877
H -0.794 1.315 -2.419
H -3.289 0.847 -0.739
H -2.914 0.049 -2.278
H 1.529 -0.230 -1.014
H 0.579 1.087 1.566
H 1.981 1.593 0.599
H 2.150 -0.543 2.623
H 3.125 -0.567 1.143
H 1.515 -2.313 0.351
H 0.256 -1.617 1.393

Saddle point (Å), 36.4 kcal/mol above the start
C -1.782 -0.525 -0.389
C -0.628 0.210 -0.523
C -1.053 1.408 -1.179
C -2.674 0.010 -1.364
C 0.774 -0.144 -0.180
C 1.561 0.718 0.842
C 2.213 -0.583 1.357
C 1.040 -1.365 0.726
H -2.020 -1.295 0.334
H -1.781 2.030 -0.681
H -0.423 1.930 -1.899
H -3.747 0.092 -1.200
H -2.381 -0.028 -2.401
H 1.365 -0.230 -1.098
H 0.882 1.142 1.581
H 2.208 1.503 0.455
H 2.374 -0.683 2.427
H 3.146 -0.789 0.835
H 1.248 -2.321 0.251
H 0.227 -1.491 1.442

Product (Å), -7.0 kcal/mol from the start
C -1.718 -0.621 -0.835
C -0.693 0.381 -0.491
C -0.967 1.690 -0.457
C -2.668 -0.454 -1.758
C 0.658 -0.176 -0.166
C 1.759 0.710 0.453
C 2.195 -0.508 1.296
C 0.793 -1.111 1.067
H -1.660 -1.566 -0.304
H -1.965 2.055 -0.650
H -0.202 2.418 -0.227
H -3.397 -1.226 -1.955
H -2.727 0.454 -2.342
H 1.055 -0.698 -1.040
H 1.320 1.479 1.088
H 2.485 1.165 -0.216
H 2.507 -0.327 2.322
H 2.962 -1.089 0.787
H 0.713 -2.185 0.911
H 0.100 -0.805 1.851

Changing bonds at start, saddle and product (Å; atoms numbered as listed): C3-C4 1.56, 2.15, 3.03